Computed reactions, easiest found (electronic energies, gas phase; reactants and products apart; closed-shell steps only)

# CC(C)(C)CO.CP(C)C
1. C.CP(C)OCC(C)(C)C; barrier 73.0 ± 0.7 kcal/mol; ΔE -12.1 ± 0.7 kcal/mol
2. C.CP(C)C(O)C(C)(C)C; barrier 111.8 ± 0.8 kcal/mol; ΔE 0.3 ± 0.7 kcal/mol

# C=CCCO.CP(C)C
1. CP(C)CCCCCO; barrier 92.4 ± 0.7 kcal/mol; ΔE -21.0 ± 0.6 kcal/mol

# CP(C)C.OCC(F)(F)F
1. C.CP(C)OCC(F)(F)F; barrier 70.2 ± 0.7 kcal/mol; ΔE -9.9 ± 0.7 kcal/mol
2. COCC(F)(F)F.CPC; barrier 94.3 ± 2.1 kcal/mol; ΔE 17.6 ± 0.7 kcal/mol
3. CC(F)(F)F.CP(C)CO; barrier 109.4 ± 2.1 kcal/mol; ΔE -0.5 ± 0.7 kcal/mol
4. CP(C)COCC(F)(F)F.[H][H]; barrier 113.0 ± 0.7 kcal/mol; ΔE 26.1 ± 0.7 kcal/mol

# C=CO.OCc1ccco1
1. OC[C@]12C=C[C@H](O1)[C@H](O)C2; barrier 30.0 ± 0.4 kcal/mol; ΔE -11.6 ± 0.4 kcal/mol
2. O=CCC1CC=C(CO)O1; barrier 33.8 ± 0.4 kcal/mol; ΔE -16.6 ± 0.4 kcal/mol
3. O=CCC1(CO)CC=CO1; barrier 35.0 ± 0.4 kcal/mol; ΔE -17.9 ± 0.4 kcal/mol
4. C[C@H](O)[C@@H]1C=CO/C1=C/O; barrier 41.6 ± 0.5 kcal/mol; ΔE -9.0 ± 0.4 kcal/mol
5. C=C(O)C1(CO)C=CCO1; barrier 49.5 ± 0.4 kcal/mol; ΔE -9.0 ± 0.4 kcal/mol
6. O/C=C1/OC=CC1CCO; barrier 50.2 ± 0.4 kcal/mol; ΔE -4.4 ± 0.4 kcal/mol
7. O/C=C\C1(CO)C=CCO1; barrier 55.1 ± 0.4 kcal/mol; ΔE -3.6 ± 0.4 kcal/mol